Calculated start, saddle point and product (gas phase, no zero-point energy; ±0.8 kcal/mol)

C=C[C@@H](C)[C@](C)(C#N)OCC → C=C.C=C[C@@H](C)[C@@](C)(O)C#N (loss of ethylene)

Reactant (Å):
C -3.270 0.888 1.193
C -2.122 0.244 1.390
C -0.796 0.692 0.847
C 0.175 0.977 1.991
C -0.213 -0.336 -0.148
C -1.129 -0.531 -1.350
C -0.040 -1.641 0.548
N 0.087 -2.657 1.086
O 1.054 0.167 -0.521
C 1.802 -0.634 -1.429
C 3.218 -0.114 -1.423
H -3.315 1.786 0.590
H -4.192 0.539 1.633
H -2.107 -0.650 2.007
H -0.944 1.601 0.259
H 1.129 1.331 1.611
H 0.349 0.075 2.579
H -0.250 1.731 2.650
H -1.210 0.416 -1.881
H -2.119 -0.841 -1.021
H -0.738 -1.290 -2.024
H 1.774 -1.679 -1.109
H 1.371 -0.570 -2.431
H 3.656 -0.215 -0.432
H 3.238 0.937 -1.705
H 3.825 -0.675 -2.133

Transition state (Å), 68.1 kcal/mol above it:
C -3.100 1.257 1.343
C -1.988 0.530 1.426
C -0.728 0.831 0.670
C 0.405 1.150 1.641
C -0.348 -0.320 -0.294
C -1.481 -0.646 -1.260
C -0.034 -1.544 0.503
N 0.254 -2.499 1.089
O 0.790 0.045 -1.024
C 2.211 -1.169 -1.755
C 3.183 -0.488 -1.009
H -3.159 2.119 0.690
H -3.976 1.017 1.927
H -1.955 -0.326 2.094
H -0.900 1.690 0.018
H 1.325 1.390 1.110
H 0.597 0.304 2.302
H 0.132 2.004 2.259
H -1.732 0.259 -1.812
H -2.366 -1.000 -0.734
H -1.153 -1.409 -1.963
H 1.785 -2.093 -1.389
H 1.993 -0.905 -2.778
H 3.606 -0.986 -0.148
H 2.063 0.105 -0.613
H 3.805 0.238 -1.512

Product (Å), at 13.8 kcal/mol:
C -2.995 1.229 1.618
C -1.906 0.486 1.426
C -0.800 0.838 0.475
C 0.513 1.008 1.236
C -0.670 -0.200 -0.666
C -1.935 -0.270 -1.505
C -0.390 -1.534 -0.078
N -0.137 -2.555 0.403
O 0.372 0.148 -1.557
C 3.078 -1.553 -1.032
C 3.544 -0.552 -0.285
H -3.153 2.146 1.065
H -3.751 0.942 2.332
H -1.773 -0.427 1.999
H -1.050 1.775 -0.029
H 1.316 1.329 0.576
H 0.805 0.073 1.716
H 0.393 1.761 2.013
H -2.102 0.708 -1.953
H -2.792 -0.535 -0.892
H -1.810 -1.004 -2.296
H 2.535 -2.379 -0.592
H 3.223 -1.570 -2.103
H 3.403 -0.539 0.786
H 1.226 -0.045 -1.152
H 4.087 0.273 -0.725

Changing bonds at start, saddle and product (Å; atoms numbered as listed): O9–C10 1.42, 2.01, 3.24; C11–H25 1.09, 1.33, 2.53; O9–H25 2.60, 1.34, 0.96